[1,5] shift of a group, calculated reaction energy and barrier (gas phase, no zero-point energy; closed-shell steps only)

reaction energy, barrier in kcal/mol
C=C/C(SC)=C1\CN1C>>C/N=C1/CCC=C1SC  -40 ± 1  36 ± 1
C=C=C(/N=C1/CC1=C)C(C)=O>>C=C1N=C(C(C)=O)C(=C)C1=C  -70 ± 1  33 ± 1
C#C/C(Cl)=C(\Cl)CO>>C=C(Cl)C(Cl)=C=CO  -5 ± 1  93 ± 1
C=CC1=C(CCC)C1Cl>>CCCC1=CC/1=C\CCl  11 ± 1  33 ± 1
C=C(C)/C(Cl)=C(/C=C\F)OC>>CC/C(C)=C(/Cl)C(=O)/C=C\F  -23 ± 1  54 ± 1
COOC(CC([O-])=S)[N+](C)=O>>COOC(CC(=S)OC)N=O  -15 ± 2  55 ± 2
C=C(C)/C(Cl)=N\C1CN1>>CC1=C(Cl)N=CNCC1  -33 ± 1  50 ± 1
C=C1C(CS)=NC1(C)C=O>>CC1=NC(CS)=C1CC=O  28 ± 1  78 ± 1
C[C@@H]1C(Cl)=C(F)N=C=C2O[C@@H]21>>C[C@H]1[C@H]2OC#CN=C(F)[C@]21Cl  6 ± 1  33 ± 1
CC12N=CC=C1OCO2>>CC12C=CN=C1OCO2  0 ± 1  42 ± 1
CC12N=CC=C1OCO2>>CC1=NC=CC12OCO2  12 ± 1  44 ± 1
O=C1C=C(S[SiH3])C(O)ON1>>OC1ONC(O[SiH3])=CC1=S  1 ± 1  62 ± 1